Calculated reactions, lowest barriers found (gas phase, no zero-point energy; relative to separate molecules; ±0.7 kcal/mol)

Start: CC(O)(F)P.N=C=C1CN1
1. CC(O)(F)PC(=N)[C-]1C[NH2+]1; barrier 25.9 kcal/mol, ΔE = -15.5 kcal/mol  (addition)
2. C[C@@](F)(P)OC(=N)[C@@H]1CN1; barrier 27.1 kcal/mol, ΔE = -47.3 kcal/mol  (addition)
3. C[C@@](O)(F)P[C@]1([C]N)CN1; barrier 28.6 kcal/mol, ΔE = -19.6 kcal/mol  (addition)